Calculated reaction energies (gas phase, no zero-point energy; reactants and products apart; closed-shell steps only; from a machine-learned potential)

C/C(C=N)=N/S.C=C(C)CCBr
* C=C(CCBr)CC(N)/C(C)=N\S, ΔE -17.8 ± 0.8 kcal/mol
* CC(C)(CCBr)C(C)(C=N)N=S, ΔE 0.0 ± 2.2 kcal/mol
* C=C(CCBr)CN(S)C(C)C=N, ΔE -5.6 ± 0.8 kcal/mol
* CC(/C=N\C(C)(C)CCBr)=N/S, ΔE -13.2 ± 0.8 kcal/mol
* CC(=C=N)N(S)CC(C)CCBr, ΔE 3.1 ± 0.8 kcal/mol
* CC(/C=N/CC(C)CCBr)=N/S, ΔE -19.9 ± 0.8 kcal/mol

CC(=C=O)C(=O)CCN
* C[C@]1(C=O)C(=O)C[C@H]1N, ΔE 8.8 ± 0.6 kcal/mol
* CC(=C=O)C1(O)CCN1, ΔE 22.8 ± 0.6 kcal/mol
* NCC/C(O)=C1/CC1=O, ΔE 41.9 ± 0.6 kcal/mol
* C/C(C=O)=C1\OC1CN, ΔE 32.8 ± 0.6 kcal/mol
* CC1=C(O)C(N)CC1=O, ΔE -18.1 ± 0.6 kcal/mol
* CC(=C=O)/C(O)=C/CN, ΔE 13.1 ± 0.6 kcal/mol
* C=N.CC(=O)C(C)=C=O, ΔE 22.7 ± 0.6 kcal/mol

COBC1N=C1C
* COBC(C)C#N, ΔE -36.2 ± 0.5 kcal/mol
* C=BOC.CC#N, ΔE 6.4 ± 0.5 kcal/mol
* [C-]#[N+]C(C)BOC, ΔE -12.5 ± 0.5 kcal/mol
* COBCC1=NC1, ΔE 2.6 ± 0.5 kcal/mol

CC1=C(C)[C@H](CO)[C@H](C)[C@H]1O
* CC1=CC(C)=C(C)C1CO.O, ΔE 8.3 ± 0.4 kcal/mol
* C[C@H]1[C@@H]2[C@H](C)[C@](C)([C@@H]1O)[C@@H]2O, ΔE 10.6 ± 0.4 kcal/mol
* CC1=CC(C)C(O)=C1C.CO, ΔE 19.5 ± 0.4 kcal/mol
* C/C=C(\C)[C@H](CO)[C@H](C)C=O, ΔE 14.2 ± 0.5 kcal/mol
* CCC(CO)/C(C)=C(/C)C=O, ΔE 11.8 ± 0.5 kcal/mol

CCOC(S)(C#N)OCCO
* CCO.N#CC(=S)OCCO, ΔE 8.3 ± 0.8 kcal/mol
* CCOC(=S)C#N.OCCO, ΔE 9.4 ± 0.8 kcal/mol
* CCOC(S)=C=N.O=CCO, ΔE 34.5 ± 0.8 kcal/mol
* C=C.N#CC(O)(S)OCCO, ΔE 20.2 ± 0.8 kcal/mol

C=CSC#CC.O[C@H]1N[C@@H]1CCl
* CC#CS[C@@H](C)O[C@H]1N[C@@H]1CCl, ΔE -19.0 ± 0.8 kcal/mol
* C=CS[C][C@@H](C)O[C@H]1N[C@@H]1CCl, ΔE 16.7 ± 0.8 kcal/mol
* CC#CS[C@@H](C)N1[C@H](O)[C@H]1CCl, ΔE -21.2 ± 0.8 kcal/mol
* C=CS/C(=C\C)N1[C@H](O)[C@H]1CCl, ΔE -33.5 ± 0.8 kcal/mol

OC1CC(=S)N=C1Br
* C=C(S)/N=C(/Br)C=O, ΔE 20.2 ± 0.6 kcal/mol
* O/C=C(Br)/N=C1\CS1, ΔE 26.9 ± 0.6 kcal/mol
* O.S=C1C=CC(Br)=N1, ΔE 12.0 ± 0.6 kcal/mol
* OC1C=C(S)N=C1Br, ΔE 8.1 ± 0.6 kcal/mol
* OC1=C(Br)N=C(S)C1, ΔE -0.1 ± 0.6 kcal/mol
* S=C1C[C@H]2O[C@@]2(Br)N1, ΔE 5.8 ± 0.6 kcal/mol
* Br.[C-]#[N+]C(=S)CC=O, ΔE 36.3 ± 0.6 kcal/mol
* O=CCC(=S)/N=C/Br, ΔE 10.3 ± 0.6 kcal/mol
* OSC1=NC(Br)=CC1, ΔE 10.2 ± 0.6 kcal/mol
* CC(=S)/N=C(/Br)C=O, ΔE 10.7 ± 0.6 kcal/mol

C[C@H]1CC=C1[C@H](C)S
* C=C/C(=C/C)C(C)S, ΔE -4.6 ± 0.6 kcal/mol
* C=C/C(=C\C)C(C)S, ΔE -6.2 ± 0.6 kcal/mol
* C[C@H]1CC[C@@]12S[C@H]2C, ΔE -7.2 ± 0.6 kcal/mol
* C/C=C1/[C@@H](C)C[C@@H]1S, ΔE -2.1 ± 0.6 kcal/mol
* C/C(S)=C1/CCC1C, ΔE -3.9 ± 0.6 kcal/mol
* C/C=C1/C=CC1C.S, ΔE 21.6 ± 0.6 kcal/mol
* CCCC=C=C(C)S, ΔE 5.7 ± 0.6 kcal/mol

C#CC(O)PN.C/C(BO)=C\N
* C[C@](BO)(C=N)/C=C/[C@H](O)PN, ΔE -28.1 ± 0.8 kcal/mol

O=C1N=CC(F)O1
* O=C=NC(F)C=O, ΔE 5.6 ± 0.5 kcal/mol
* O=C=NCC(=O)F, ΔE -13.0 ± 0.5 kcal/mol
* O=C/C=N\C(=O)F, ΔE 11.7 ± 0.5 kcal/mol
* [C-]#[N+]C(=O)OCF, ΔE 24.7 ± 0.5 kcal/mol
* FC1C=N1.O=C=O, ΔE 22.9 ± 0.5 kcal/mol

CN(C[SiH2]CO)C(=O)C[SiH3]
* C[NH+](C[SiH2]CO)C(=O)C[SiH2-], ΔE 53.7 ± 0.7 kcal/mol
* CN(C(=O)C[SiH3])[SiH](C)CO, ΔE -31.9 ± 0.7 kcal/mol
* C=[SiH2].CN(C=O)C[SiH2]CO, ΔE 50.5 ± 0.7 kcal/mol
* C=NC[SiH2]CO.O=CC[SiH3], ΔE 38.7 ± 0.7 kcal/mol

CC(=N)CPS.COC1=NOC1
* COC1(SPCC(C)=N)CON1, ΔE -7.8 ± 0.8 kcal/mol
* COC1CON1P(S)CC(C)=N, ΔE -22.4 ± 0.8 kcal/mol